Computed reactions, easiest found (gas phase, electronic energies; products apart; closed-shell steps only; machine-learned potential)

C=CCBC[SiH3]

| product | reaction energy (kJ/mol) | barrier (kJ/mol) | kind |
|---|---|---|---|
| BC[SiH2]CC=C | 8 ± 2 | 163 ± 2 |  |
| BC[SiH3].C=C=C | 189 ± 2 | 187 ± 2 |  |
| CC1CBC[SiH2]1 | -79 ± 2 | 204 ± 2 |  |


CSCC(C=O)N=O

| product | reaction energy (kJ/mol) | barrier (kJ/mol) | kind |
|---|---|---|---|
| CS/C=C/C=O.N=O | 69 ± 9 | 157 ± 3 |  |
| CSCC=C=O.N=O | 96 ± 2 | 212 ± 9 |  |
| CSC/C(C=O)=N/O | -82 ± 2 | 214 ± 2 | [1,3] hydrogen shift |
| CSC/C(=C/O)N=O | -23 ± 2 | 231 ± 2 | [1,3] hydrogen shift |
| C=O.CS/C=C\N=O | 96 ± 2 | 281 ± 2 | loss of formaldehyde |
| O=N[C@H]1CSC[C@H]1O | -50 ± 2 | 328 ± 2 |  |


CC[C@H](O)[C@H](S)CCCl

| product | reaction energy (kJ/mol) | barrier (kJ/mol) | kind |
|---|---|---|---|
| C=C[C@@H](S)[C@@H](O)CC.Cl | 83 ± 3 | 280 ± 3 | loss of hydrogen chloride |
| CCC(O)/C=C/CCl.S | 93 ± 3 | 293 ± 3 | loss of hydrogen sulfide |
| CCCO.S=CCCCl | 117 ± 3 | 346 ± 3 |  |
| CCC=O.SCCCCl | 63 ± 3 | 372 ± 3 |  |
| CC.O/C=C(/S)CCCl | 91 ± 3 | 466 ± 3 | loss of ethane |